Computed reactions, easiest found (gas phase, no zero-point energy; relative to separate molecules)

Reactions of C=C=CB(O)O.C=P

| product | reaction energy (kJ/mol) | barrier (kJ/mol) |
|---|---|---|
| CPCC#CB(O)O | -140 ± 2 | 59 ± 2 |
| C#CC(PC)B(O)O | -109 ± 2 | 70 ± 2 |
| OB(O)C#CCCP | -117 ± 2 | 83 ± 2 |
| OB(O)C=C1CPC1 | -165 ± 2 | 87 ± 2 |
| C#CC(CP)B(O)O | -83 ± 2 | 93 ± 2 |

Reactions of C=C=CN.C=P

| product | reaction energy (kJ/mol) | barrier (kJ/mol) |
|---|---|---|
| C=C(C=N)PC | -203 ± 2 | 7 ± 2 |
| C=C1PCC1N | -180 ± 2 | 37 ± 2 |
| C=C(C=N)CP | -194 ± 2 | 40 ± 2 |
| C#CC(N)PC | -107 ± 2 | 78 ± 2 |
| NC#CCCP | -101 ± 2 | 86 ± 2 |
| C#CC(N)CP | -97 ± 2 | 88 ± 2 |

Reactions of C=C=COc1ccccc1.C=P

| product | reaction energy (kJ/mol) | barrier (kJ/mol) |
|---|---|---|
| C#CC(CP)Oc1ccccc1 | -110 ± 4 | 84 ± 4 |
| PCCC#COc1ccccc1 | -85 ± 4 | 95 ± 4 |

Reactions of C=C=CC1CC1.C=P

| product | reaction energy (kJ/mol) | barrier (kJ/mol) |
|---|---|---|
| C(=C1CPC1)C1CC1 | -176 ± 2 | 84 ± 3 |
| C#CC(CP)C1CC1 | -99 ± 2 | 88 ± 2 |